Calculated reactions, lowest barriers found (gas phase, electronic energies; products apart; from a machine-learned potential, ±2 kJ/mol)

Start: C=CC(C)(CN)OC

| product | barrier (kJ/mol) | reaction energy (kJ/mol) | kind |
|---|---|---|---|
| C/C=C(\C)CN.C=O | 195 | 41 | loss of formaldehyde |
| COC1(C)CCNC1 | 263 | -45 |  |
| CCC(CN)C(C)=O | 358 | -110 |  |